Computed activation energies (gas phase, no zero-point energy; closed-shell steps only; ±0.5 kcal/mol)

Reactant: C=CCCOC=O
Product: C=CC=C.O=CO
Barrier: 52 kcal/mol

Reactant: C=CCCOC=O
Product: C=CCC=O.C=O
Barrier: 62 kcal/mol

Reactant: C=CCCOC=O
Product: C1=CCOCOC1
Barrier: 72 kcal/mol

Reactant: C=CCCOC=O
Product: C=CCCO.[C-]#[O+]
Barrier: 72 kcal/mol

Reactant: C=CCCOC=O
Product: CC1CCOC1=O
Barrier: 81 kcal/mol

Reactant: C=CCCOC=O
Product: C=CCC.O=C=O
Barrier: 83 kcal/mol

Reactant: C=CCCOC=O
Product: O=C/C=C\CCO
Barrier: 86 kcal/mol

Reactant: O=COCCBr
Product: C=CBr.O=CO
Barrier: 55 kcal/mol

Reactant: O=COCCBr
Product: Br.C=COC=O
Barrier: 65 kcal/mol

Reactant: O=COCCBr
Product: BrC1OCCO1
Barrier: 67 kcal/mol

Reactant: O=COCCBr
Product: OCCBr.[C-]#[O+]
Barrier: 70 kcal/mol

Reactant: O=COCCBr
Product: CC(Br)OC=O
Barrier: 71 kcal/mol

Reactant: O=COCCBr
Product: CCBr.O=C=O
Barrier: 88 kcal/mol

Reactant: O=COCCBr
Product: O=CCBr.[CH]O
Barrier: 107 kcal/mol

Reactant: O=COCCC1CCC1
Product: C=CC1CCC1.O=CO
Barrier: 54 kcal/mol

Reactant: O=COCCC1CCC1
Product: OCOCCC1=CCC1
Barrier: 68 kcal/mol

Reactant: O=COCCC1CCC1
Product: OCCC1CCC1.[C-]#[O+]
Barrier: 72 kcal/mol

Reactant: O=COCCCF
Product: C=CCF.O=CO
Barrier: 54 kcal/mol

Reactant: O=COCCCF
Product: C=CCOC=O.F
Barrier: 64 kcal/mol

Reactant: O=COCCCF
Product: OCCCF.[C-]#[O+]
Barrier: 72 kcal/mol

Reactant: O=COCCCF
Product: O[C@H]1OCC[C@@H]1F
Barrier: 92 kcal/mol